Isomers by computed energy, kcal/mol (electronic energies, gas phase; best shapes found)

CN[B-]1(C)OCC1=[NH2+] < C[NH2+][BH-]1COC=C1N < C[NH2+][BH-]1COCC1=N < C/N=C1/COC[BH-]1[NH3+] < C[NH+]1[BH-]2COCC21N < C=[NH+][BH-]1COCC1N < COC[BH-]1C(=N)[NH+]1C
0.0, 5.8 ± 0.6, 6.5 ± 0.6, 7.1 ± 0.6, 10.2 ± 0.6, 14.9 ± 0.6, 30.3 ± 0.6

CCC(CNC(C)=O)C(=O)[O-] < CC/C(CNC(C)=O)=C(/[O-])O < CC/C(CNC(C)=O)=C(\[O-])O < CC/C=C(\[O-])OCNC(C)=O
0.0, 25.2 ± 0.8, 28.5 ± 0.8, 36.8 ± 0.8

O=CCC(CC(=O)O)C(=O)[O-] < O=C(O)CC(/C=C/[O-])C(=O)O < O=CCC(/C=C(/[O-])O)C(=O)O < O=CC/C(CC(=O)O)=C(\[O-])O < O=CCO/C([O-])=C/CC(=O)O < C=COC/C=C(/[O-])OC(=O)O
0.0, 21.8 ± 0.4, 30.8 ± 0.5, 34.6 ± 0.5, 36.1 ± 0.5, 57.2 ± 0.5

CC[C@H](F)[C@@]1(C(C)=N)CP1 < CC/C(F)=C(/CP)C(C)=N < C/C=C(F)\C(CP)=C(\C)N < C=C(F)/C(CP)=C(/C)NC
0.0, 2.6 ± 0.7, 3.6 ± 0.7, 14.4 ± 0.7

C=C/C(C)=C1/CC=C1C < C=CC(C)=C=C(C)C=C < C=CC#C/C(C)=C\CC < C=CC/C=C(/C)C#CC
0.0, 5.4 ± 0.4, 6.5 ± 0.4, 8.2 ± 0.4

C/C(=C\O)CC(=N)N < C/C(C=C(N)N)=C\O < CC1=CC(N)(N)C1O < CC(/C=C(/[NH-])[NH3+])=C\O
0.0, 7.7 ± 0.6, 19.3 ± 0.6, 53.1 ± 0.6